Calculated reactions (gas phase, electronic energies; relative to separate molecules; ±0.9 kcal/mol)

**C=C/C=C/OC.FCc1cccs1**
  CO[C@H]1C=CC[C@@H]2C=CS[C@@]21CF   Ea = 32.6 kcal/mol
  CO[C@H]1C=CC[C@H]2C=C(CF)S[C@H]21   Ea = 34.1 kcal/mol